Computed barriers for different R in [R]CC(=O)O with hydrogen sulfide (electronic energies, gas phase; reactants and products apart; lowest routes found; ±0.6 kcal/mol)

R = 2-hydroxyethyl: O=C(O)CCCO.S → O.O=C(S)CCCO

barrier, reaction energy (kcal/mol)
dimethylphosphino: 47, 7
2-furyl: 45, 5
trifluoromethoxy: 47, 5
dihydroxyboryl: 49, 7
fluoromethyl: 47, 7
ethyl: 46, 7
fluoro: 45, 5
4-chlorophenyl: 44, 6
difluoromethyl: 49, 7
H: 45, 7
cyclobutyl: 45, 7
acetoxy: 48, 7
2-hydroxyethyl: 48, 7
methylthio: 48, 6